Isomers by computed energy, kJ/mol (electronic energies, gas phase; best shapes found; machine-learned potential, ±3 kJ/mol)

isomer,energy
CCc1cnc(C(C)(O)O)[nH]1,0
CCn1ccnc1C(C)(O)O,22
CCC1C=NC(C(C)(O)O)=N1,77